Computed reactions, easiest found (electronic energies, gas phase; ±0.03 eV)

From O=C1N=C=CNO/C1=C/O

| product | barrier (eV) | reaction energy (eV) |
|---|---|---|
| O=CC1=C(O)N=C=CNO1 | 0.36 | 0.27 |
| N=CC1=NC(=O)/C(=C\O)O1 | 0.37 | -3.47 |